Calculated reactions (electronic energies, gas phase; relative to separate molecules; machine-learned potential, ±0.9 kcal/mol)

CCc1con[cH:3]1.F[C:2]#CC(Cl)=[O:1]>>CCc1con[c:3]1[C:2](F)=C=C(Cl)[OH:1]
broken C3-H4; formed O1-H4, C2-C3
barrier 42.0 kcal/mol, ΔE = -26.9 kcal/mol

F[C:2]#CC(Cl)=[O:1].c1nocc1C[CH3:3]>>F[C:2](=C=C(Cl)[OH:1])[CH2:3]Cc1cnoc1
broken C3-H4; formed O1-H4, C2-C3
barrier 61.4 kcal/mol, ΔE = -27.8 kcal/mol